Easiest reactions found, calculated (gas phase, no zero-point energy; products apart; closed-shell steps only; ±0.6 kcal/mol)

reactant: CCC(C)C(N)(N)CC
product: CCC(=N)C(C)CC.N
barrier: 55.9 kcal/mol
reaction energy: +8.9 kcal/mol

reactant: CCC(C)C(N)(N)CC
product: CCC(=N)N.CCCC
barrier: 89.1 kcal/mol
reaction energy: +6.8 kcal/mol